Lowest calculated barriers found (gas phase, no zero-point energy; relative to separate molecules; from a machine-learned potential, ±9 kJ/mol)

Reactant: C[C@H]1S[C@H]1N=O.O=C=C1C2SN12
Product: C[C@H](C=[N+]=O)SC(=O)C1=N[C@H]1[S-]
Barrier: 83 kJ/mol
Reaction energy: -173 kJ/mol